Calculated reactions and barriers (electronic energies, gas phase; reactants and products apart; from a machine-learned potential, ±0.03 eV)

C/[N:3]=[C:4](/F)CF.NCP[C:1]#C[OH:2]>>C[NH:3][C:4](F)(CF)[C:1](=C=[O:2])PCN
broken O2-H5; formed C1-C4, H5-N3
energy change -2.18 eV, barrier -0.05 eV

CC(C)(CCN)C(=[NH:1])[SH:2]>>CC(C)(CCN)C([NH2:1])=[S:2]
broken S2-H3; formed N1-H3
energy change -0.46 eV, barrier 1.22 eV

CC(C)(CCN)[C:1](=[NH:2])[SH:3]>>CC(C)(CCN)[C:1]#[N:2].[SH2:3]
broken C1-S3, N2-H4; formed S3-H4
energy change +0.21 eV, barrier 2.27 eV

C[C:1](C)(CCN)[C:2](=N)[SH:3]>>C[CH:1](C)CCN.N=[C:2]=[S:3]
broken C1-C2, S3-H4; formed C1-H4
energy change +0.29 eV, barrier 3.38 eV